[R]c1ccc[nH]1 with vinyl alcohol (addition): calculated barriers for 7 substituents R (electronic energies, gas phase; relative to separate molecules; lowest routes found; machine-learned potential, ±0.6 kcal/mol)

R = cyclopropyl: C=CO.c1c[nH]c(C2CC2)c1 → O=CC[C@H]1C=CN[C@@H]1C1CC1

barrier, reaction energy (kcal/mol)
bromo: 36.5, -14.7
fluoro: 39.7, -18.5
H: 37.0, -6.9
cyclopropyl: 39.4, -8.2
oxiranyl: 38.5, -8.0
silyl: 35.9, -1.5
cyano: 42.2, -4.0